O=C(Cl)CO with 5 partners: lowest calculated barriers found (gas phase, electronic energies; relative to the pair in contact; products in contact; machine-learned potential, ±0.6 kcal/mol)

barrier and reaction energy in kcal/mol
cyanomethanide → N#CCC(=O)CO.[Cl-]   2   -50
borohydride → B.O=CCO.[Cl-]   9   5
nitronium → O=[N+]([O-])Cl.[O+]#CCO   12   10
acetylium → CC(=O)OC(Cl)C=[OH+]   32   14
methoxymethyl cation → C/[O+]=C(\Cl)CO.C=O   51   5